Calculated reaction energies (gas phase, no zero-point energy; reactants and products apart; closed-shell steps only; machine-learned potential, ±0.6 kcal/mol)

# CC1=C2C=C[C@]([C@H](C)Cl)(O2)[SiH2]1

| product | reaction energy (kcal/mol) |
|---|---|
| C[C@H](Cl)C1=C[C@H]2C(=O)[C@@]2(C)[SiH2]1 | -33.1 |
| C=C1[SiH2][C@@]2([C@H](C)Cl)O[C@@]13C[C@H]23 | +17.9 |
| CC1=[SiH][C@]2([C@H](C)Cl)CC=C1O2 | +31.6 |
| C=C1[SiH2][C@]2([C@H](C)Cl)CC=C1O2 | -0.7 |

# CC(C)(O)C#CC(=O)Br

| product | reaction energy (kcal/mol) |
|---|---|
| C/C(O)=C(\C)C(Br)=C=O | -8.5 |
| CC(C)=C=C(O)C(=O)Br | -8.9 |
| CC1(C)OC1=C=C(O)Br | +31.6 |
| C#CC(=O)Br.CC(C)=O | +13.7 |
| C=C(C)C#CC(=O)Br.O | +11.1 |
| CC1(C)O/C1=C/C(=O)Br | -10.0 |
| CC1(O)CC1=C=C(O)Br | +35.5 |
| C[C@]1(O)C[C@H]1C(Br)=C=O | +6.2 |
| C.CC(=O)C#CC(=O)Br | +12.0 |

# CC(=O)OC(=O)C=C1CC1

| product | reaction energy (kcal/mol) |
|---|---|
| CC(=O)OC1(C=C=O)CC1 | +2.0 |
| C=C1C=C(OC(C)=O)OC1 | -9.1 |
| C=C1OC(=O)C(C2CC2)O1 | -0.5 |
| C=C(O)OC(=O)C=C1CC1 | +18.5 |

# CN/C=C(\C)[SiH3]

| product | reaction energy (kcal/mol) |
|---|---|
| C=C([SiH3])/C=N/C.[H][H] | +32.6 |
| C/N=C/C(C)[SiH3] | -0.8 |

# C=CC1=C(N=C)PC1

| product | reaction energy (kcal/mol) |
|---|---|
| C1=C2CPC2=NCC1 | -12.8 |
| C=CC(=C)C(=P)N=C | +8.7 |
| C=C=C1CP/C1=N/C | +17.5 |
| C=C[C@]12CP1[C@@H]2N=C | +6.1 |
| C1N=C2PC[C@]23C[C@H]13 | +3.7 |
| C=NC1=PC/C1=C\C | -2.8 |

# CSC1(O)C[BH2-][OH+]C1

| product | reaction energy (kcal/mol) |
|---|---|
| CSC1(O)CBOC1.[H][H] | -12.4 |
| BOCC(=C)SC.O | -4.0 |
| CS.O=C1C[BH2-][OH+]C1 | +14.9 |
| BO.CSC1(O)CC1 | +1.0 |
| CO.S=C1C[BH2-][OH+]C1 | +27.8 |

# CC1=NN2CC12

| product | reaction energy (kcal/mol) |
|---|---|
| CC1=CCN=N1 | -41.6 |
| C1=NC1.CC#N | -13.9 |
| CC1=CN2CN12 | +12.0 |

# OC1=CN1.O[C@H]1C=N[C@@H]1Cl

| product | reaction energy (kcal/mol) |
|---|---|
| O[C@H]1CN([C@]2(O)C=N2)[C@@H]1Cl | -60.8 |
| O[C@@H]1C(Cl)=N[C@@H]1[C@@]1(O)CN1 | -79.2 |
| C=NC(Cl)C=O.NC=C=O | -65.6 |